Isomers, calculated energies in kcal/mol (electronic energies, gas phase; best shapes found; from a machine-learned potential, ±0.8 kcal/mol)

N[C@H]1C[C@]2(CC=CO2)C(=O)N1 < NC(Cc1ccco1)NC=O < N=CCC1(C(N)=O)CC=CO1 < N[C@H]1C[C@]2(CC=CO2)C(O)=N1
0.0, 1.9, 10.0, 12.6

CCC#CC#CC(C)=C1CC1 < CC(C=C=C=C1CC1)=C1CC1 < CCC#CC=C=C(C)C1=CC1
0.0, 15.8, 18.6